Calculated reactions, lowest barriers found (gas phase, no zero-point energy; relative to the pair in contact; products in contact)

C=[N+]([O-])[O-].COC(=O)CCl

| product | barrier (kcal/mol) | reaction energy (kcal/mol) |
|---|---|---|
| C=[N+]([O-])OCC(=O)OC.[Cl-] | 14.8 ± 0.7 | -2.7 ± 0.7 |
| C=[N+]([O-])OC.O=C([O-])CCl | 61.0 ± 0.7 | -3.9 ± 0.7 |
| O=N[O-].[CH2-][O+](C)C(=O)CCl | 82.7 ± 2.1 | 71.6 ± 0.7 |